Lowest calculated barriers found (electronic energies, gas phase; relative to separate molecules; products apart, ions in contact; closed-shell steps only)

# CCCC1(C)C=C(N)C1

| product | barrier (kcal/mol) | reaction energy (kcal/mol) |
|---|---|---|
| C=C(N)/C=C(/C)CCC | 37 ± 1 | -7 ± 1 |
| C=C(N)/C=C(\C)CCC | 37 ± 1 | -7 ± 1 |
| CCCC(C)(C)C=C=N | 93 ± 1 | 0 ± 1 |
| C.CCCC1=CC(N)=C1 | 94 ± 2 | +53 ± 1 |

# BC/C(=C\Br)C1=C(C)C1

| product | barrier (kcal/mol) | reaction energy (kcal/mol) |
|---|---|---|
| C=C(C)C1BC/C1=C\Br | 39 ± 1 | -25 ± 1 |

# CC1O/C1=C\CBr

| product | barrier (kcal/mol) | reaction energy (kcal/mol) |
|---|---|---|
| C[C@@H]1C(=O)[C@H]1CBr | 27 ± 2 | -5 ± 1 |
| C=C[C@@]1(Br)O[C@@H]1C | 38 ± 1 | -6 ± 1 |
| C=C/C(O)=C/CBr | 51 ± 1 | -23 ± 1 |

# NOC(O)C=O.SCCC1CC1

| product | barrier (kcal/mol) | reaction energy (kcal/mol) |
|---|---|---|
| N.O=CC([O-])O.[SH+]=CCC1CC1 | 67 ± 2 | +36 ± 1 |

# CC1OCO1.O=C=NC(=O)N=O

| product | barrier (kcal/mol) | reaction energy (kcal/mol) |
|---|---|---|
| CC1(NOC(=O)N=C=O)OCO1 | 22 ± 2 | -43 ± 1 |

# C=C=C=C(C)CO

| product | barrier (kcal/mol) | reaction energy (kcal/mol) |
|---|---|---|
| C=CC#CC.C=O | 41 ± 1 | +11 ± 1 |
| C=C(C#CC)CO | 63 ± 1 | -10 ± 1 |
| CC#CC1(C)CO1 | 64 ± 1 | +1 ± 1 |
| C=C=CC1(C)CO1 | 67 ± 1 | +2 ± 1 |
| C=C=C=CC.C=O | 69 ± 2 | +21 ± 1 |

# FC1(CCl)C=NNOO1

| product | barrier (kcal/mol) | reaction energy (kcal/mol) |
|---|---|---|
| [O-]/[NH+]=N\[C@@H]1O[C@@]1(F)CCl | 6 ± 2 | -31 ± 1 |
| [O-]/[NH+]=N\[C@@H]1O[C@]1(F)CCl | 10 ± 2 | -32 ± 1 |
| O=[NH+]/N=C\C([O-])(F)CCl | 13 ± 2 | -16 ± 1 |

# B[C@@H]1C[C@H](N)[C@@]1(C)N

| product | barrier (kcal/mol) | reaction energy (kcal/mol) |
|---|---|---|
| B[C@H](CC=N)[C@H](C)N | 88 ± 1 | -2 ± 1 |

# C/C(=C\F)OC(C)CO

| product | barrier (kcal/mol) | reaction energy (kcal/mol) |
|---|---|---|
| C=CCO.CC(=O)CF | 43 ± 1 | +7 ± 1 |
| C/C=C/O.CC(=O)CF | 48 ± 1 | +1 ± 1 |

# CC/C(=C\N)C1CCCCO1

| product | barrier (kcal/mol) | reaction energy (kcal/mol) |
|---|---|---|
| C.C=C(C=N)C1CCCCO1 | 70 ± 1 | +15 ± 1 |
| CC[C@@H](C=N)[C@H]1CCCCO1 | 76 ± 1 | -1 ± 1 |

# C/C(N)=C1/CC(S)(S)C=C1N

| product | barrier (kcal/mol) | reaction energy (kcal/mol) |
|---|---|---|
| C/C(N)=C1/CC(=S)C=C1N.S | 30 ± 1 | +2 ± 1 |
| C/C(N)=C1/CC(S)(S)CC1=N | 69 ± 1 | -3 ± 1 |
| CC(=N)C1=C(N)CC(S)(S)C1 | 71 ± 1 | -7 ± 1 |
| C=C(N)C1=C(N)CC(S)(S)C1 | 72 ± 1 | 0 ± 1 |

# C=C(P)C(N)(N)CC

| product | barrier (kcal/mol) | reaction energy (kcal/mol) |
|---|---|---|
| C=C(P)C(=N)CC.N | 56 ± 1 | +9 ± 1 |
| CCC(N)(N)C(C)=P | 59 ± 1 | -2 ± 1 |
| C=CP.CCC(=N)N | 72 ± 1 | +9 ± 1 |
| C=C(P)C(=N)N.CC | 72 ± 1 | +6 ± 1 |
| CC[C@@]1(N)N[C@]1(C)P | 78 ± 1 | +8 ± 1 |